Loss of methane: 6 computed examples (electronic energies, gas phase; products apart; closed-shell steps only; from a machine-learned potential, ±0.6 kcal/mol)

reaction energy in kcal/mol
BC(CN)C(C)(C)C>>BC(CN)=C(C)C.C  11
COC/C(C)=[O+]\[BH-](C)C>>C.CBCC(=O)COC  10
CC(C)(O)C(C)(N)Br>>C.CC(=O)C(C)(N)Br  9
CC(=N)COC(O)Cl>>C.N=C1COC(Cl)O1  4
CO/C(CF)=C(/Cl)C(C)(O)F>>C.CO/C(CF)=C(/Cl)C(=O)F  8
CO[SiH](C)C(O)=C(C)C>>C.C=C(C)/C(O)=[SiH]/OC  56